Calculated barriers (electronic energies, gas phase; relative to separate molecules)

C=[C:2]=NC(=O)Br.OC1=[N:1]CNO1>>C=[C:2](/N=C(\[O-])Br)[N+:1]1=C(O)ONC1
formed N1-C2
activation energy 9 ± 4 kJ/mol

C=[C:3]=NC(Br)=[O:4].OC1=N[CH2:1][NH:2]O1>>C=[CH:3]/N=C(/Br)[OH:4].Oc1n[cH:1][n:2]o1
broken C1-H5, N2-H6; formed H5-C3, H6-O4
activation energy 116 ± 4 kJ/mol

C=C=N[C:2](Br)=[O:3].OC1=NC[NH:1]O1>>C=C=N[C:2](Br)([N:1]1CN=C(O)O1)[OH:3]
broken N1-H4; formed N1-C2, H4-O3
activation energy 132 ± 4 kJ/mol

---

C[NH:3]C.OCC1[CH2:1][O:2]1>>C[NH+:3](C)[CH2:1]C(CO)[O-:2]
broken C1-O2; formed C1-N3
activation energy 192 ± 2 kJ/mol

C1OC1[CH2:1][OH:2].C[NH:3]C>>C[N:3](C)[CH2:1]C1CO1.[OH2:2]
broken C1-O2, N3-H4; formed C1-N3, O2-H4
activation energy 300 ± 2 kJ/mol

---

C=C/C([O:3][CH:2](C)C#[CH:1])=[CH:4]/N>>C=CC(=[O:3])[CH:4](N)[CH:1]=C=[CH:2]C
broken C2-O3; formed C1-C4
activation energy 133 ± 3 kJ/mol

C#CC(C)O/C(C=[CH2:1])=C\[NH2:2]>>C#CC(C)O/C(C=[NH:2])=C/[CH3:1]
broken N2-H3; formed C1-H3
activation energy 309 ± 9 kJ/mol